Calculated reactions, lowest barriers found (gas phase, no zero-point energy; products apart; closed-shell steps only; ±0.6 kcal/mol)

CC[C@H]1CCC([C@H](O)Br)=NC1
* Br.CCC1CCC(C=O)=NC1, ΔE = +15.5 kcal/mol   barrier 38.4 kcal/mol  (loss of hydrogen bromide)
* CCC1CC/C(=C(\O)Br)NC1, ΔE = +11.1 kcal/mol   barrier 68.3 kcal/mol  ([1,3] hydrogen shift)
* C=CCC.C=NC(=C)C(O)Br, ΔE = +52.2 kcal/mol   barrier 68.6 kcal/mol  (retro-[4+2] cycloaddition)
* C=N[C@H](C/C=C/CC)[C@H](O)Br, ΔE = +28.0 kcal/mol   barrier 93.2 kcal/mol

* * *

CC1=NOCC=C1CO
* C=C/C(CO)=C(/C)N=O, ΔE = +22.7 kcal/mol   barrier 36.0 kcal/mol  (ring opening)
* CC1=C(CO)C=CON1, ΔE = +11.2 kcal/mol   barrier 51.5 kcal/mol  ([1,5] hydrogen shift)
* CC1=NO[C@H]2C[C@@]12CO, ΔE = +5.6 kcal/mol   barrier 62.4 kcal/mol
* C=O.CC1=NOCC=C1, ΔE = +20.7 kcal/mol   barrier 92.2 kcal/mol  (loss of formaldehyde)

* * *

CC(C)[C@]1(P)C[C@@H](N)C[C@@H]1C
* CC(C)[C@]1(P)C=CC[C@@H]1C.N, ΔE = +11.9 kcal/mol   barrier 69.0 kcal/mol  (loss of ammonia)
* CC(C)[C@]1(P)CC=C[C@@H]1C.N, ΔE = +12.5 kcal/mol   barrier 71.2 kcal/mol  (loss of ammonia)
* CCC.C[C@H]1C[C@H](N)CC1=P, ΔE = +15.5 kcal/mol   barrier 82.8 kcal/mol
* CC(C)[C@@](C)(P)[C@@H](C)CC=N, ΔE = +12.8 kcal/mol   barrier 102.2 kcal/mol

* * *

CC(=S)C1=NC1(F)Cl
* CC(=S)C1(Cl)N=C1F, ΔE = +5.0 kcal/mol   barrier 47.3 kcal/mol  ([1,3] shift of a group)
* [C-]#[N+]C(F)(Cl)C(C)=S, ΔE = -6.9 kcal/mol   barrier 50.4 kcal/mol
* C/C(SCl)=C1N=C\1F, ΔE = +16.9 kcal/mol   barrier 51.6 kcal/mol  ([1,5] shift of a group)
* CC(=S)C1(F)N=C1Cl, ΔE = -0.6 kcal/mol   barrier 54.2 kcal/mol  ([1,3] shift of a group)
* C=C(S)C1=NC1(F)Cl, ΔE = -0.4 kcal/mol   barrier 61.8 kcal/mol  ([1,3] hydrogen shift)
* C/C(SF)=C1N=C\1Cl, ΔE = +24.7 kcal/mol   barrier 68.0 kcal/mol  ([1,5] shift of a group)
* C=C1S[C@]12N[C@]2(F)Cl, ΔE = +13.6 kcal/mol   barrier 72.0 kcal/mol